Lowest calculated barriers found (gas phase, electronic energies; products apart; ±0.8 kcal/mol)

Reactions of COCN1C(=O)CC(=O)NC1=O
→ COCN1C(=O)CC(O)=NC1=O: ΔE 14 kcal/mol, barrier 47 kcal/mol
→ COCN1C(=O)CC(=O)N=C1O: ΔE 18 kcal/mol, barrier 49 kcal/mol
→ COCn1c(O)cc(=O)[nH]c1=O: ΔE 9 kcal/mol, barrier 63 kcal/mol
→ COCn1c(=O)cc(O)[nH]c1=O: ΔE 9 kcal/mol, barrier 66 kcal/mol
→ COCNC(=O)NC(=O)C=C=O: ΔE 34 kcal/mol, barrier 72 kcal/mol
→ C=O.CN1C(=O)CC(=O)NC1=O: ΔE 11 kcal/mol, barrier 84 kcal/mol
→ O=C1CC(=O)N2COCC2(O)N1: ΔE 11 kcal/mol, barrier 88 kcal/mol
→ COCNC(=O)CC(=O)N=C=O: ΔE 23 kcal/mol, barrier 90 kcal/mol
→ COCN(C(C)=O)C(=O)N=C=O: ΔE 21 kcal/mol, barrier 114 kcal/mol